Computed reactions, easiest found (electronic energies, gas phase; products apart; closed-shell steps only; from a machine-learned potential)

NC/C=C/C=C\S
  NCC/C=C\C=S   barrier 112 ± 2 kJ/mol, ΔE = 0 ± 2 kJ/mol  ([1,5] hydrogen shift)
  NC[C@H]1C=C[C@H]1S   barrier 198 ± 2 kJ/mol, ΔE = 54 ± 2 kJ/mol  (ring closure (ring of 4))
  NC[C@H]1C[C@@H]1C=S   barrier 205 ± 9 kJ/mol, ΔE = 25 ± 2 kJ/mol
  NCC/C=C/C=S   barrier 207 ± 2 kJ/mol, ΔE = -6 ± 2 kJ/mol  ([1,5] hydrogen shift)
  S/C=C\CC1CN1   barrier 330 ± 2 kJ/mol, ΔE = 53 ± 2 kJ/mol
  N/C=C\C=C\CS   barrier 374 ± 2 kJ/mol, ΔE = -17 ± 2 kJ/mol  ([1,5] hydrogen shift)

* * *

C#C/C=C/C=C\COC
  C#CC/C=C\C=C/OC   barrier 171 ± 2 kJ/mol, ΔE = -1 ± 2 kJ/mol  ([1,5] hydrogen shift)
  C#C[C@H]1C=C[C@H]1COC   barrier 196 ± 2 kJ/mol, ΔE = 52 ± 2 kJ/mol  (ring closure (ring of 4))
  C#C/C=C/CC=C.C=O   barrier 217 ± 2 kJ/mol, ΔE = 54 ± 2 kJ/mol  (loss of formaldehyde)
  C#C[C@H]1C=CC[C@H]1OC   barrier 282 ± 2 kJ/mol, ΔE = -52 ± 2 kJ/mol

* * *

CC(=O)N/C=C/C=C\CO
  CC(=O)N[C@H]1C=CC[C@H]1O   barrier 301 ± 3 kJ/mol, ΔE = -58 ± 3 kJ/mol
  CC(=O)/N=C/C/C=C\CO   barrier 317 ± 3 kJ/mol, ΔE = 54 ± 3 kJ/mol  ([1,3] hydrogen shift)
  CC(=O)NC/C=C/C1CO1   barrier 357 ± 4 kJ/mol, ΔE = 68 ± 3 kJ/mol
  C.O=C=N/C=C/C=C\CO   barrier 360 ± 3 kJ/mol, ΔE = 76 ± 3 kJ/mol  (loss of methane)

* * *

CN(C)/C=C/C=C\P(C)C
  C.C/P=C/C=C=CN(C)C   barrier 352 ± 3 kJ/mol, ΔE = 168 ± 3 kJ/mol  (loss of methane)

* * *

CN(C)/C=C/C=C/[Si](C)(C)C
  C.C=[Si](C)/C=C/C=C/N(C)C   barrier 405 ± 3 kJ/mol, ΔE = 200 ± 3 kJ/mol  (loss of methane)

* * *

O=C(O)C/C=C\C=C/Cl
  O=C(O)/C=C/C=C\CCl   barrier 168 ± 3 kJ/mol, ΔE = -9 ± 3 kJ/mol  ([1,5] hydrogen shift)
  C=CC/C=C\Cl.O=C=O   barrier 202 ± 3 kJ/mol, ΔE = -3 ± 3 kJ/mol  (loss of carbon dioxide)
  O=C(O)/C=C\C=C/CCl   barrier 211 ± 3 kJ/mol, ΔE = -1 ± 3 kJ/mol  ([1,5] hydrogen shift)
  O=C(O)/C=C\[C@H]1C[C@H]1Cl   barrier 264 ± 3 kJ/mol, ΔE = 35 ± 3 kJ/mol
  OC1(O)CC1C=C=CCl   barrier 285 ± 3 kJ/mol, ΔE = 217 ± 3 kJ/mol
  C/C=C\C=C/Cl.O=C=O   barrier 312 ± 3 kJ/mol, ΔE = -26 ± 3 kJ/mol  (loss of carbon dioxide)
  C=CC=C=CCl.O=CO   barrier 332 ± 3 kJ/mol, ΔE = 179 ± 3 kJ/mol  (loss of formic acid)